Computed reactions and their energies (gas phase, no zero-point energy; products apart)

# CC(=O)CC(O)(O)CN(C)C
* CC(=O)CC(=O)CN(C)C.O, energy change 12.3 ± 0.8 kcal/mol
* C=C(O)CC(O)(O)CN(C)C, energy change 14.4 ± 0.8 kcal/mol
* C/C(O)=C/C(O)(O)CN(C)C, energy change 7.6 ± 0.8 kcal/mol
* CC(=O)CC(=O)O.CN(C)C, energy change 5.5 ± 0.8 kcal/mol
* C.CN(C)CC(O)(O)C=C=O, energy change 28.0 ± 0.8 kcal/mol

* * *

# CC(=O)C(O)(O)CF
* CC(=O)C(=O)CF.O, energy change 14.4 ± 0.6 kcal/mol
* CC(=O)/C(O)=C/F.O, energy change 15.8 ± 0.6 kcal/mol
* CC(=O)C(=O)O.CF, energy change 4.3 ± 0.6 kcal/mol

* * *

# C=CCCC(O)(O)C(=C)C
* C=CCCC(=O)C(=C)C.O, energy change 4.7 ± 0.4 kcal/mol
* C=CC1CC(O)(O)C1(C)C, energy change -1.1 ± 0.4 kcal/mol
* C=C(C)C1(O)CCCCO1, energy change -13.2 ± 0.4 kcal/mol
* CC1=C(O)CCC(CO)C1, energy change -16.6 ± 0.4 kcal/mol

* * *

# OC(O)CF
* O.O=CCF, energy change 13.1 ± 0.3 kcal/mol
* F.O=CCO, energy change 9.2 ± 0.3 kcal/mol
* C=C(O)O.F, energy change 8.6 ± 0.4 kcal/mol
* O.O/C=C/F, energy change 23.4 ± 0.4 kcal/mol
* O=C(O)CF.[H][H], energy change 12.2 ± 0.3 kcal/mol
* CF.O=CO, energy change 2.3 ± 0.3 kcal/mol

* * *

# OC(O)CC(F)F
* O.O=CCC(F)F, energy change 13.2 ± 0.5 kcal/mol
* F.OC(O)/C=C\F, energy change 25.3 ± 0.5 kcal/mol
* O.O/C=C/C(F)F, energy change 20.1 ± 0.5 kcal/mol
* CC(F)F.O=CO, energy change 0.4 ± 0.5 kcal/mol
* O=C(O)CC(F)F.[H][H], energy change 10.6 ± 0.5 kcal/mol
* OCC(O)C(F)F, energy change 8.8 ± 0.5 kcal/mol

* * *

# CC(O)(O)C(F)(F)F
* CC(=O)C(F)(F)F.O, energy change 13.3 ± 0.6 kcal/mol
* CC1(O)OC1(F)F.F, energy change 30.6 ± 0.6 kcal/mol
* C=C(O)C(F)(F)F.O, energy change 22.3 ± 0.6 kcal/mol
* C.O=C(O)C(F)(F)F, energy change 7.0 ± 0.6 kcal/mol